Lowest calculated barriers found (electronic energies, gas phase; relative to the pair in contact; products in contact; from a machine-learned potential, ±2 kJ/mol)

product, barrier, reaction energy (kJ/mol)

Reactions of C#CCCN=C=O.[Cl-]
C#CC=C.N=C=O.[Cl-]	191	+5
O=C=NCCCl.[C-]#C	267	+222
C#CCCCl.N#C[O-]	287	+57

Reactions of O=C=NC[SiH3].[Cl-]
N#C[O-].[SiH3]CCl	116	+64

Reactions of O=C=NCc1ccncc1.[Cl-]
ClCc1ccncc1.N#C[O-]	118	+49

Reactions of CC(C)(C)CN=C=O.[Cl-]
CC(C)(C)CCl.N#C[O-]	153	+48